Easiest reactions found, calculated (electronic energies, gas phase; products apart; closed-shell steps only)

From FCCC1CCC1
  C=CC1CCC1.F   activation energy 261 ± 2 kJ/mol, ΔE 52 ± 2 kJ/mol  (loss of hydrogen fluoride)
  C=C.C=CCCF   activation energy 284 ± 9 kJ/mol, ΔE 94 ± 2 kJ/mol  (retro-[2+2] cycloaddition)
  C=CCCCCF   activation energy 323 ± 9 kJ/mol, ΔE -15 ± 2 kJ/mol
  C1C[C@H]2C[C@@H]1C2.F   activation energy 382 ± 2 kJ/mol, ΔE 9 ± 2 kJ/mol  (loss of hydrogen fluoride)
  CCC/C=C/CF   activation energy 394 ± 2 kJ/mol, ΔE -18 ± 2 kJ/mol
  CCC/C=C\CF   activation energy 396 ± 2 kJ/mol, ΔE -12 ± 2 kJ/mol

* * *

From C=C(CC)C(=N)C(C)C
  CCC1=C(C(C)C)NC1   activation energy 212 ± 3 kJ/mol, ΔE 76 ± 3 kJ/mol  (ring closure (ring of 4))
  CC(C)C(=N)C1(C)CC1   activation energy 325 ± 9 kJ/mol, ΔE 27 ± 3 kJ/mol
  C=C(C#N)CC.CCC   activation energy 423 ± 3 kJ/mol, ΔE 29 ± 3 kJ/mol
  C=CCC.CC(C)C#N   activation energy 423 ± 3 kJ/mol, ΔE 35 ± 3 kJ/mol

* * *

From C/N=N\C=C(C)C
  C=C(C)[CH-]/[NH+]=N\C   activation energy 165 ± 2 kJ/mol, ΔE 36 ± 2 kJ/mol  ([1,4] hydrogen shift)
  CN1N=CC1(C)C   activation energy 205 ± 9 kJ/mol, ΔE 12 ± 2 kJ/mol  (ring closure (ring of 4))
  C.CC(C)=[C-][N+]#N   activation energy 227 ± 9 kJ/mol, ΔE 125 ± 2 kJ/mol  (loss of methane)
  C=C(C)C.C=[N+]=[N-]   activation energy 235 ± 2 kJ/mol, ΔE 50 ± 2 kJ/mol
  CC=C(C)C.N#N   activation energy 255 ± 9 kJ/mol, ΔE -249 ± 2 kJ/mol  (loss of nitrogen)
  C=[NH+][N-]C=C(C)C   activation energy 271 ± 2 kJ/mol, ΔE 44 ± 2 kJ/mol  ([1,2] hydrogen shift)
  C=N/N=C/C(C)C   activation energy 275 ± 3 kJ/mol, ΔE -46 ± 2 kJ/mol  ([1,5] hydrogen shift)
  C=NN=C=C(C)C.[H][H]   activation energy 296 ± 2 kJ/mol, ΔE 152 ± 2 kJ/mol  (loss of hydrogen)

* * *

From CO/C(C=S)=N/S[N+](C)(C)[S-]
  CN(S[N+](C)(C)[S-])C(=O)C=S   activation energy 241 ± 3 kJ/mol, ΔE -27 ± 3 kJ/mol  ([1,3] shift of a group)
  COC(C=S)(CN(C)S)N=S   activation energy 311 ± 4 kJ/mol, ΔE 88 ± 9 kJ/mol